Isomers by computed energy, kcal/mol (gas phase, electronic energies; best shapes found)

isomer,energy
CN1C=C(C#N)OC1,0.0
CN1[C]C(C#N)OC1,25.1 ± 0.6
C=[N+]1[CH-]C(C#N)OC1,30.2 ± 0.6
C[N+]1=COC(C#N)[CH-]1,32.5 ± 0.6
C=[O+][C-](C#N)/C=N/C,42.4 ± 0.6

---

isomer,energy
C/N=C1/C=NC(=S)P1,0.0
CNC1=PC1N=C=S,5.5 ± 2.1
CNC(C#N)=[PH]=C=S,35.0 ± 2.1
CNC1=C=NC(S)=P1,46.4 ± 2.1
CNC1=C=NC(=S)P1,49.5 ± 2.1
CNC1C#[N+]C([S-])=P1,55.8 ± 2.1

---

isomer,energy
C/C=C1/OCCC1O,0.0
C[C@@H](O)[C@@H]1C=CCO1,1.9 ± 0.3
C=C[C@H]1OCC[C@H]1O,6.3 ± 0.3
C[C@H]1O[C@@H]2CCO[C@H]12,7.9 ± 0.3
C/C=C/OCCC=O,11.1 ± 0.3
CC1=CC(CCO)O1,20.9 ± 0.3

---

isomer,energy
C/C(C=S)=C(/O)CCN,0.0
CC(C=S)C(=O)CCN,3.7 ± 0.6
CC(C=S)/C(O)=C/CN,9.8 ± 0.6
CC(C=S)/C(O)=C\CN,16.6 ± 0.6
C[C@H]1/C(=C\CN)O[C@@H]1S,24.0 ± 0.6

---

isomer,energy
OBC1CCCC1,0.0
C=C(BO)CCC,9.7 ± 0.5
C=C(BOC)CC,21.8 ± 0.5
CCCC1CB1O,28.9 ± 0.5
CCCC1(C)BO1,35.5 ± 0.5

---

isomer,energy
C=CBBr,0.0
B/C=C/Br,32.5 ± 0.3
BC(=C)Br,33.8 ± 0.3
BrC1BC1,48.3 ± 0.3

---

isomer,energy
C/C(C=N)=C(/C)C(=O)ON,0.0
C=C(C(=O)ON)C(C)C=N,2.8 ± 0.7
C=C(C(=O)ON)/C(C)=N\C,6.8 ± 0.7
C=C(CN)C(=C)C(=O)ON,8.2 ± 0.7
C=C(C(=O)ON)C1(C)CN1,15.8 ± 0.7
C=C(C(=O)ON)C1(C)[CH-][NH2+]1,64.5 ± 0.7

---

isomer,energy
C=C1OC(=O)[C@](O)(Cl)[C@H]1Cl,0.0
C/C(=C\Cl)OC(=O)C(=O)Cl,8.0 ± 0.7
C=C1OC(=O)[C@H](Cl)O[C@H]1Cl,13.4 ± 0.7

---

isomer,energy
CC1=NN=C(C)OC1,0.0
C[C@]12CO[C@H](C1)N=N2,6.8 ± 0.6
C=C1COC(C)N=N1,19.8 ± 0.6
C=C/N=N\C(=C)CO,40.0 ± 0.6

---

isomer,energy
CC1=C(C=O)CCNC1,0.0
C=C1CNCCC1C=O,6.6 ± 0.6
C=C1CNCC/C1=C/O,10.5 ± 0.6
CC12CN1CC/C2=C/O,24.7 ± 0.6
C=NCC(=C)C(=C)CO,32.2 ± 0.6